[1,3] shift of a group: 10 computed examples (electronic energies, gas phase; closed-shell steps only; from a machine-learned potential)

(barrier, reaction energy; kJ/mol)
CC(O)(N=C=N)OO | C/C(O)=N\C(=N)OO | 171 ± 2 | -48 ± 2
C[C@]1([SiH3])CC(F)=C[C@@H]1F | CC1([SiH3])C=CC(F)(F)C1 | 223 ± 3 | -38 ± 3
C=C1[C@H](C)[C@H]1Cl | CC1C=C1CCl | 272 ± 2 | 53 ± 2
O=C=C1OCC1(F)F | O=C(F)C1=C(F)CO1 | 233 ± 2 | -58 ± 2
ClCN=C1CC1 | C=C1CN1CCl | 198 ± 9 | 25 ± 2
C/N=C1/CC2C=C1CP2 | C/N=C1/CC=CC12CP2 | 48 ± 9 | -225 ± 9
ClCN=C1CC1 | C=NC1(Cl)CC1 | 163 ± 2 | -47 ± 2
CS/C([O-])=C(\C)C(F)F | CC(C)(C(=O)[S-])C(F)F | 277 ± 9 | -96 ± 3
C=C=C(NC)OCCCC | C=C(CCCC)C(=O)NC | 234 ± 3 | -214 ± 3
CO/C=C(\C)OC=O | COC(C=O)C(C)=O | 210 ± 2 | -9 ± 1